Retro-[4+2] cycloaddition, calculated (electronic energies, gas phase; products apart; closed-shell steps only; ±3 kJ/mol)

(reaction energy, barrier; kJ/mol)
C=C(Cl)C1=C=NCNC1C>>C=C(Cl)/C(C#N)=C/C.C=N  -73  37
FC12CC1=C=CCO2>>C#CC1=C(F)C1.C=O  85  198
FC1=C2SN2SCN1>>C=S.N=C(F)C1=NS1  39  120
C=C1N=C(C)OCO1>>C=C=NC(C)=O.C=O  139  191
CBC1=C=NCCC1>>C=C.C=NC#CBC  117  194
C=C(Cl)C1=C=NCNC1C>>C=NC#CC(=C)Cl.CC=N  101  140
CC1=C(N)C(C)NCO1>>C/C=C(/N)C(C)=O.C=N  88  199
C/C=C1\N=CCC=C1Br>>C#N.C=CC(Br)=C=CC  188  293
CC1=C[C@](C)(Cl)CC[C@@H]1C>>C/C=C(C)/C=C(\C)Cl.C=C  208  310
COC1=C(C)[C@H]2CC[C@@H]1C2>>C=C.COC1=CCC=C1C  108  192
C=C1OC=CNC1C>>C=C=CC.N=CC=O  151  297
ClC1=COOCN1>>C=O.N=C(Cl)C=O  -180  12